Isomers, calculated energies in kcal/mol (electronic energies, gas phase; best shapes found; from a machine-learned potential, ±0.6 kcal/mol)

isomer,energy
FC1=C(Br)C(Cl)C=C1,0.0
F/C(Br)=C1\C=CC1Cl,26.1
FC(Br)=C=C/C=C/Cl,34.7
F[C@]1(Br)[C@H]2C(Cl)=C[C@H]21,42.0
FC(Br)C1=CC=C1Cl,57.2
FC(Cl)(Br)C1=CC=C1,61.1

isomer,energy
C=CC(=C)/C=C\N,0.0
C=CC(=C)/C=C/N,0.8
C/C=C1\C=C(N)C1,4.3
C=CC1=CC(N)C1,10.3
C/C=C1/[C@H]2[C@@H](N)[C@@H]12,35.4
N[C@H]1CC2=CC[C@H]21,43.1
C=CC1=CC([NH3+])[CH-]1,77.6

isomer,energy
ClC1=C=CCC=CN1,0.0
ClC=C=CCC1C=N1,29.9
ClC#C[C@H]1C[C@H]2N[C@@H]12,32.1
ClC#CC1[CH-][NH+]=CC1,35.0

isomer,energy
CC1(N)CCCC(=N)C1,0.0
CC1(N)C=C(N)CCC1,2.9
CCC/C(N)=C\C(C)=N,13.4
C[C@]12CCC[C@H](N)[C@H]1N2,19.2

isomer,energy
C/C(C=S)=C/N(O)[SiH3],0.0
CC1=CSN(O)C1[SiH3],6.4
C/C(=C/S)C([SiH3])N=O,20.2
C[C@H](C=S)[C@H]([SiH3])N=O,20.7
C[C@H](C=S)[C@@H]([SiH3])N=O,20.9

isomer,energy
CC(F)N(C)C=O,0.0
CN(C=O)CCF,6.9
CN1CCOC1F,13.7
CO/C=N/CCF,24.3
C/N=C/OCCF,25.1